Computed barriers for different R in [R]C=CCCl with methanethiolate (hydrogen transfer between molecules) (gas phase, electronic energies; relative to the pair in contact; lowest routes found; machine-learned potential, ±0.6 kcal/mol)

R = vinyl: C=C/C=C/CCl.C[S-] → C=C[CH-]/C=C/Cl.CS

barrier, kcal/mol
C[S-].N#C/C=C/CCl → CS.N#C[CH-]/C=C/Cl: 11.8
CC(=O)/C=C/CCl.C[S-] → C/C([O-])=C/C=C/Cl.CS: 13.3
C=C(C)/C=C/CCl.C[S-] → C=C(C)[CH-]/C=C/Cl.CS: 18.4
CS(=O)/C=C/CCl.C[S-] → C/S([O-])=C/C=C\Cl.CS: 20.5
C[S-].NC(=O)/C=C/CCl → CS.N/C([O-])=C\C=C/Cl: 21.6
C=C/C=C/CCl.C[S-] → C=C[CH-]/C=C/Cl.CS: 22.7